Isomers by computed energy, kcal/mol (gas phase, electronic energies; best shapes found; from a machine-learned potential)

[C-]#[N+]C(=O)OC(C)CC=S  0.0
CC(CC=S)C(=C=O)N=O  42.1 ± 0.7
CC(CC=S)ON=C=C=O  61.0 ± 0.7
CC(/C=C/S)ON=C=C=O  61.7 ± 0.7

OCC1=N[C@H](S)O[C@H]1Br  0.0
OC/C(=N/C=S)C(O)Br  10.8 ± 0.6
OCC1=[NH+][C@H]([S-])O[C@H]1Br  27.4 ± 0.7

C=C(OC)C(C)/C(F)=N/C  0.0
C=C(OC)/C(C)=C(/F)NC  6.3 ± 0.7
C/N=C(\F)[C@]1(C)C[C@H]1OC  10.2 ± 0.7
C=N[C@]1(F)[C@@H](C)[C@]1(C)OC  20.0 ± 0.7
C=N[C@]1(F)[C@H](C)[C@@]1(C)OC  20.9 ± 0.7

O=C1[C@@H](O)CNC[C@@H]1S  0.0
O[C@H]1CNC[C@@]1(O)C=S  14.4 ± 0.6
O[C@@]12CNC[C@@H]1O[C@H]2S  22.2 ± 0.6
C=NCC(O)/C(O)=C\S  25.6 ± 0.6

CC/N=C/C(C)C(C)=O  0.0
C=C(/C=N/CC)C(C)O  12.1 ± 0.6
C/C=N\C=C(/C)C(C)O  12.4 ± 0.6
CCN=C=C(C)C(C)O  20.9 ± 0.6
CC/N=C/[C@]1(C)O[C@H]1C  21.6 ± 0.6
C/C=[O+]\[C-](C)/C=N/CC  60.5 ± 2.1

O=C1NCSN1  0.0
OC1=NSCN1  8.3 ± 0.4
NCSN=C=O  12.7 ± 0.4
OC1=N[SH+]C[N-]1  37.8 ± 0.4
C/N=C(/O)N=S  46.6 ± 2.0
C=[NH+]/C(O)=N\[S-]  48.5 ± 2.0
[OH2+]C1=NSC[N-]1  73.9 ± 0.5

C/N=C1\CC(O)C(C)=C1F  0.0
C=C(/C(F)=C/C)N(C)C=O  1.2 ± 0.7
C=C(NC)/C(F)=C(/C)C=O  13.3 ± 0.7
C=C(C=O)/C(F)=C(/C)NC  13.7 ± 0.7
CNC1=C(F)[C@]2(C)O[C@@H]2C1  20.1 ± 0.7
CN[C@]12C[C@@]1(F)C(C)=CO2  22.6 ± 0.7

CCC(/N=C/F)C(C)C  0.0
CC[C@]1(C(C)C)N[C@H]1F  14.1 ± 0.6
CC/C(=[NH+]/[CH-]F)C(C)C  44.4 ± 0.7

CN1CN(N)CN1C(=O)O  0.0
NN1CNN(CC(=O)O)C1  6.1 ± 0.7
NN1CN2CC(O)(O)N2C1  30.1 ± 0.7

CC(C)C(C)(Cl)C=N  0.0
C[C@H]1C[C@H](N)[C@@]1(C)Cl  3.7 ± 0.6
C=C(Cl)C(N)CCC  6.5 ± 0.6
C[C@H](Cl)[C@@]1(C)C[C@@H]1N  9.8 ± 0.6
C=C(Cl)C(C)C[CH-][NH3+]  71.2 ± 0.6